Computed reactions, easiest found (electronic energies, gas phase; products apart; closed-shell steps only)

# C[C@H]1CNC[C@@]12S[C@@H]2C

| product | barrier (kcal/mol) | reaction energy (kcal/mol) | kind |
|---|---|---|---|
| C/C(S)=C1\CNCC1C | 53.4 ± 2.1 | 1.0 ± 0.6 |  |
| C=C[C@@]1(S)CNC[C@@H]1C | 61.7 ± 0.6 | 6.3 ± 0.6 |  |
| C[C@H]1CNCC(=S)[C@@H]1C | 62.3 ± 0.6 | -4.2 ± 0.6 |  |
| C[C@@H](S)[C@@]12CNC[C@@H]1C2 | 64.7 ± 0.6 | 8.5 ± 0.6 |  |
| C=NC[C@]1(CC)S[C@@H]1C | 108.6 ± 0.7 | 11.9 ± 0.7 |  |


# COC(C)N(C)N

| product | barrier (kcal/mol) | reaction energy (kcal/mol) | kind |
|---|---|---|---|
| C=NC(C)OC.N | 67.6 ± 2.1 | -8.9 ± 0.5 | loss of ammonia |
| C/C=N/N.COC | 91.6 ± 0.5 | 13.9 ± 0.5 |  |
| CN=N.C[CH-][OH+]C | 98.7 ± 0.5 | 103.5 ± 0.5 |  |


# CCC(C)(C)N1CC1S

| product | barrier (kcal/mol) | reaction energy (kcal/mol) | kind |
|---|---|---|---|
| CCC(C)(C)NCC=S | 27.4 ± 0.6 | -9.8 ± 0.6 |  |
| [CH2-]/[N+](=C/S)C(C)(C)CC | 41.0 ± 0.6 | 26.2 ± 0.6 | ring opening |
| CCC(C)(C)/N=C/CS | 58.1 ± 2.1 | -18.4 ± 0.6 |  |
| C=NC(C)(C)CC.C=S | 63.7 ± 0.7 | 12.8 ± 0.6 |  |
| CCC(C)(C)N(C)C=S | 64.0 ± 0.6 | -24.3 ± 0.6 |  |


# CC[C@H](F)C[C@@](C)(N)O

| product | barrier (kcal/mol) | reaction energy (kcal/mol) | kind |
|---|---|---|---|
| CCC(F)CC(C)=O.N | 38.0 ± 0.6 | 7.7 ± 0.6 | loss of ammonia |
| CCC(F)CC(C)=N.O | 53.8 ± 0.6 | 12.1 ± 0.6 | loss of water |
| C=C(N)CC(F)CC.O | 58.3 ± 0.6 | 14.8 ± 0.6 | loss of water |
| C/C=C\CC(C)(N)O.F | 62.8 ± 0.6 | 14.1 ± 0.6 | loss of hydrogen fluoride |
| CC(N)=O.CCC(C)F | 77.2 ± 0.6 | -2.5 ± 0.6 |  |


# C=CCN(C)CO

| product | barrier (kcal/mol) | reaction energy (kcal/mol) | kind |
|---|---|---|---|
| C=CCNC.C=O | 39.7 ± 0.5 | 19.2 ± 0.5 | loss of formaldehyde |
| C/N=C/O.C=CC | 48.5 ± 0.5 | 1.2 ± 0.5 | loss of propene |
| CC1CN(C)CO1 | 56.5 ± 0.5 | -11.5 ± 0.5 |  |
| C/N=C\O.C=CC | 59.7 ± 0.5 | 4.8 ± 0.5 | loss of propene |
| C=[C-]C[NH+](C)CO | 68.7 ± 0.5 | 66.4 ± 0.5 | [1,3] hydrogen shift |
| CN1CCCOC1 | 70.9 ± 0.5 | -12.4 ± 0.5 |  |
| CN1CCCC1O | 102.5 ± 0.5 | -21.6 ± 0.5 |  |


# C/C(Cl)=C\C(=S)C(C)C

| product | barrier (kcal/mol) | reaction energy (kcal/mol) | kind |
|---|---|---|---|
| C=C(Cl)/C=C(\S)C(C)C | 25.6 ± 0.6 | 4.5 ± 0.6 | [1,5] hydrogen shift |
| CC(C)=C(S)/C=C(\C)Cl | 51.6 ± 0.6 | 0.0 ± 0.6 |  |
| CC(Cl)/C=C1/SC1(C)C | 57.4 ± 0.6 | 4.7 ± 0.7 |  |
| CC(Cl)=C=C(S)C(C)C | 58.0 ± 0.7 | 15.7 ± 0.6 | [1,3] hydrogen shift |
| CC(C)C1=CC(Cl)CS1 | 61.0 ± 0.6 | -15.6 ± 0.6 |  |
| C=C=CC(=S)C(C)C.Cl | 71.9 ± 0.7 | 28.5 ± 0.6 | loss of hydrogen chloride |


# C/C(CO)=C(/O)C#CCC=O

| product | barrier (kcal/mol) | reaction energy (kcal/mol) | kind |
|---|---|---|---|
| C=C(CO)C(O)=C=CCC=O | 48.1 ± 0.5 | 1.6 ± 0.5 | [1,5] hydrogen shift |
| C/C(CO)=C(/O)c1ccco1 | 59.0 ± 0.5 | -33.5 ± 0.5 |  |
| C/C(CO)=C1/O/C1=C/CC=O | 71.9 ± 0.5 | 18.8 ± 0.5 |  |


# CCC[C@]1(O)ON(C)P[C@H]1C

| product | barrier (kcal/mol) | reaction energy (kcal/mol) | kind |
|---|---|---|---|
| CCCC(=O)C(C)PN(C)O | 43.5 ± 0.8 | 4.1 ± 0.8 |  |
| CCCC(=O)ON(C)PCC | 78.8 ± 0.8 | -1.2 ± 0.8 |  |